Isomers by computed energy, kJ/mol (gas phase, electronic energies; best shapes found)

| isomer | energy |
|---|---|
| C=CNC(=N)CC | 0 |
| CC/C(N)=C\C=N | 7 ± 2 |
| CCC1(N)C=CN1 | 99 ± 2 |

| isomer | energy |
|---|---|
| CC#C/C=C(\[SiH3])N=N | 0 |
| CC#C[C@H]1[SiH2][C@@H]1N=N | 39 ± 2 |
| C=C=C=CC([SiH3])N=N | 58 ± 2 |

| isomer | energy |
|---|---|
| O=C=C=C=NCC(=O)CCl | 0 |
| O=C1OC2(CCl)CN=C=C12 | 202 ± 3 |
| O=C([O-])C1=C(CCl)C[N+]#C1 | 220 ± 9 |

| isomer | energy |
|---|---|
| O/C=C\SSBr | 0 |
| O=CC(Br)SS | 9 ± 2 |
| O=CC(S)SBr | 20 ± 2 |
| O[C@H]1SS[C@H]1Br | 22 ± 2 |
| O/C=C(/Br)SS | 27 ± 2 |
| O[C@H]1SS[C@@H]1Br | 30 ± 2 |